Easiest reactions found, calculated (electronic energies, gas phase; relative to separate molecules; products apart, ions in contact; ±0.03 eV)

{"reactant": "CO[C@]1(Cl)NCNC[C@H]1C", "reactions_ev": [{"product": "COC1=[NH+]CNCC1C.[Cl-]", "barrier": 0.34, "reaction_energy": -0.06, "type": "dissociation"}, {"product": "COC1=NCNCC1C.Cl", "barrier": 0.81, "reaction_energy": 0.34, "type": "loss of hydrogen chloride"}, {"product": "C=N[C@@](Cl)(OC)[C@H](C)CN", "barrier": 2.68, "reaction_energy": 0.79}, {"product": "CC1CNCN=C1Cl.CO", "barrier": 2.75, "reaction_energy": 0.78, "type": "loss of methanol"}, {"product": "C=NCNC(Cl)(CC)OC", "barrier": 4.81, "reaction_energy": 0.94}]}

{"reactant": "CC(O)C(=O)S.N/C=C(/O)F", "reactions_ev": [{"product": "C[C@H](O)[C@](O)(S)[C@H](N)C(=O)F", "barrier": 0.48, "reaction_energy": -1.22, "type": "addition"}, {"product": "C[C@H](O)C(=S)O[C@](O)(F)CN", "barrier": 0.84, "reaction_energy": -0.97, "type": "addition"}, {"product": "C[C@H](O)[C@](O)(S)[C@@](O)(F)C=N", "barrier": 0.92, "reaction_energy": -0.66, "type": "addition"}, {"product": "C[C@H](O[C@@H](N)[C@@H](O)F)C(=O)S", "barrier": 1.59, "reaction_energy": -1.06, "type": "addition"}]}